Substituent effects on [R]C=CC with vinyl alcohol (addition), calculated (electronic energies, gas phase; relative to separate molecules; closed-shell steps only; lowest routes found; machine-learned potential)

R = hydroxymethyl: C/C=C/CO.C=CO → C=COC(CC)CO

R,barrier / kcal/mol,reaction energy / kcal/mol
ethyl,48.9 ± 0.3,-15.4 ± 0.3
hydroxymethyl,53.4 ± 0.3,-16.6 ± 0.3
H,57.1 ± 0.2,-16.4 ± 0.3
fluoro,52.4 ± 0.5,-24.1 ± 0.5
phenyl,50.1 ± 0.5,-14.3 ± 0.5